Calculated reactions (gas phase, no zero-point energy; relative to separate molecules; closed-shell steps only)

# CCC(N)(O)C(=O)CS

| product | barrier (kcal/mol) |
|---|---|
| CCC(=O)C(=O)CS.N | 39.2 ± 0.6 |
| CC[C@@]1(N)O[C@]1(O)CS | 50.0 ± 0.7 |
| CCC(=N)C(=O)CS.O | 60.1 ± 0.6 |
| CC[C@@]1(O)N[C@]1(O)CS | 68.3 ± 0.6 |
| C=S.CCC(N)(O)C=O | 116.6 ± 0.7 |


# CC(=O)SCN.OC/N=C(/F)Br

| product | barrier (kcal/mol) |
|---|---|
| Br.CC(=O)SCN/C(F)=N\CO | 21.4 ± 0.8 |
| C=O.CC(=O)SCN.N=C(F)Br | 33.7 ± 0.8 |


# Cl[SiH2]c1ccc(Cl)cc1

| product | barrier (kcal/mol) |
|---|---|
| Cl[SiH2]C1C=C=CC=C1Cl | 92.5 ± 0.6 |
| Cl[SiH2]C1=C[C@@H]2[C@@H]3[C@H]1[C@@]32Cl | 98.6 ± 0.6 |
| ClC1=C[C@@H]2C(=CC1)[Si@H]2Cl | 102.5 ± 0.6 |
| ClC1=C[C@@H]2C(=CC1)[Si@@H]2Cl | 106.6 ± 0.6 |


# C/C(=C\C#N)CO

| product | barrier (kcal/mol) |
|---|---|
| C=C(C=C=N)CO | 66.9 ± 0.5 |
| CC1(CC#N)CO1 | 67.5 ± 0.5 |
| N#C[C@@H]1C[C@@H]1CO | 73.9 ± 2.1 |
| C/C=C\C#N.C=O | 95.5 ± 0.5 |


# C#CNC(=C)O.CP1CCC=N1

| product | barrier (kcal/mol) |
|---|---|
| C=C(O)N=C=CC1CCP(C)N1 | 15.6 ± 0.8 |
| C#C/N=C(/C)O.CP1CCC=N1 | 19.0 ± 0.8 |
| C#CN(C(=C)O)C1CCP(C)N1 | 19.8 ± 0.8 |


# CC1(F)N=C=CCO1

| product | barrier (kcal/mol) |
|---|---|
| C=CC#N.CC(=O)F | 10.0 ± 0.6 |
| C#C/N=C(/C)F.C=O | 33.0 ± 0.6 |
| C=C1N=C=CCO1.F | 55.1 ± 0.6 |
| CC1=NC#CCO1.F | 61.5 ± 0.6 |